Computed reactions, easiest found (gas phase, electronic energies; products apart)

Reactions of C[C@H]1N2CCC[C@@]1(N)S2
→ CC1C(=[NH2+])CCCN1[S-]: barrier 115 ± 3 kJ/mol, energy change +52 ± 3 kJ/mol
→ C/C=N/CCCC(N)=S: barrier 171 ± 9 kJ/mol, energy change -68 ± 3 kJ/mol
→ C[C@H]1N[C@@H]2CC[C@@]1(N)S2: barrier 283 ± 3 kJ/mol, energy change -108 ± 3 kJ/mol
→ C=CC1(N)CCCNS1: barrier 300 ± 3 kJ/mol, energy change -8 ± 3 kJ/mol

---

Reactions of CC(=S)C1NC=C=CN1C
→ C[N-]C=C=C/[NH+]=C\C(C)=S: barrier 104 ± 3 kJ/mol, energy change +86 ± 9 kJ/mol
→ C=C([S-])C1NC=CC=[N+]1C: barrier 155 ± 3 kJ/mol, energy change -167 ± 3 kJ/mol

---

Reactions of C=C=N[C@H]1NC[C@]2(CO1)CP2
→ C1=NCC2(CO1)CP2.CC#N: barrier 89 ± 3 kJ/mol, energy change -72 ± 3 kJ/mol
→ C=C/N=C\NCC1(C=O)CP1: barrier 181 ± 3 kJ/mol, energy change -44 ± 3 kJ/mol
→ C=C=NC1NC/C(=C\P)CO1: barrier 233 ± 9 kJ/mol, energy change +27 ± 3 kJ/mol
→ C=C=N[C@H]1NC[C@H](C=P)CO1: barrier 258 ± 3 kJ/mol, energy change +23 ± 3 kJ/mol
→ C=C=N/C=N/CC1(CO)CP1: barrier 275 ± 3 kJ/mol, energy change +33 ± 3 kJ/mol
→ C=C=NC1NCC(CP)=CO1: barrier 275 ± 3 kJ/mol, energy change +6 ± 3 kJ/mol

---

Reactions of COC(C)C(N)(O)O
→ COC(C)C(=O)O.N: barrier 144 ± 2 kJ/mol, energy change -2 ± 2 kJ/mol
→ COC(C)C(N)=O.O: barrier 155 ± 2 kJ/mol, energy change -17 ± 2 kJ/mol
→ COC(C)C(=N)O.O: barrier 212 ± 2 kJ/mol, energy change +33 ± 2 kJ/mol
→ CCOC.N=C(O)O: barrier 282 ± 2 kJ/mol, energy change +51 ± 2 kJ/mol
→ C=CC(N)(O)O.CO: barrier 297 ± 2 kJ/mol, energy change +92 ± 2 kJ/mol
→ CCOC.NC(=O)O: barrier 361 ± 2 kJ/mol, energy change -27 ± 2 kJ/mol